Calculated reactions (gas phase, no zero-point energy; relative to separate molecules; closed-shell steps only)

reaction, barrier (kcal/mol)
CC1=CN[C@H](N)C[C@@H]1C -> C[C@@H](C=N)[C@@H](C)CC=N | 60.5 ± 0.6
NC1=N[SiH2]1 -> NC=[N+]=[SiH-] | 32.8 ± 0.3
NC1=N[SiH2]1 -> NC#[N+][SiH2-] | 34.3 ± 0.3
NC1=N[SiH2]1 -> N=C1N[SiH2]1 | 57.3 ± 0.3
NC1=N[SiH2]1 -> N#C[SiH2]N | 70.0 ± 2.0
C[C@H](N)[C@](N=O)(N=S)PO -> CC(N)/C(=N/SN=O)PO | 4.1 ± 2.1
C[C@H](N)[C@](N=O)(N=S)PO -> CC=N.OPC12N=S1N2O | 17.5 ± 2.1
C[C@H](N)[C@](N=O)(N=S)PO -> CC(N)C1=NS[PH](O)=[N+]1[O-] | 21.6 ± 2.1
C/C(=C\S)CCl.C=C(N)PF -> C[C@](C=S)(CCl)[C@@](C)(N)PF | 22.2 ± 0.8
C/C(=C\S)CCl.C=C(N)PF -> C[C@](C=S)(CCl)C[C@H](N)PF | 31.2 ± 0.8
C/C(=C\S)CCl.C=C(N)PF -> C[C@](C=S)(CCl)C[C@@H](N)PF | 31.4 ± 0.8
C/C(=C\S)CCl.C=C(N)PF -> C/C(=C\Cl)[C@H](S)[C@](C)(N)PF | 38.7 ± 0.8
C/C(=C\S)CCl.C=C(N)PF -> C=C(CCl)[C@H](S)[C@@](C)(N)PF | 38.8 ± 0.8
C/C(=C\S)CCl.C=C(N)PF -> C=C(CCl)[C@H](S)[C@](C)(N)PF | 46.0 ± 0.8